Lowest calculated barriers found (gas phase, no zero-point energy; products apart; closed-shell steps only; machine-learned potential)

Start: CN/C(=N/CO)SN

| product | reaction energy (kJ/mol) | barrier (kJ/mol) |
|---|---|---|
| C=O.CNC(=N)SN | 65 ± 2 | 183 ± 2 |
| CN[C-]1NCO[S+]1N | 86 ± 2 | 228 ± 2 |
| CNC(=S)/N=C/O.N | -63 ± 2 | 283 ± 9 |
| CNC(=S)/N=C\O.N | -79 ± 2 | 300 ± 9 |

Start: CC12[SiH2]N1CC2=O

| product | reaction energy (kJ/mol) | barrier (kJ/mol) |
|---|---|---|
| C=N[SiH2]C(C)=C=O | -113 ± 2 | 76 ± 2 |
| CC1=C([O-])C[N+]1=[SiH2] | 28 ± 2 | 142 ± 9 |
| [CH2-][N+]1=[SiH]C1(C)C=O | 34 ± 2 | 218 ± 2 |
| CC1=N[SiH2]CC1=O | -209 ± 2 | 225 ± 2 |
| C=CC(=O)CN=[SiH2] | 12 ± 2 | 232 ± 9 |
| C=C=O.CC1=N[SiH2]1 | 64 ± 2 | 254 ± 9 |

Start: C/N=C/CC(=N)N1NN1

| product | reaction energy (kJ/mol) | barrier (kJ/mol) |
|---|---|---|
| C/N=C/CC(=N)[N-][NH+]=N | -124 ± 3 | 170 ± 3 |
| C=N[C@@H]1C[C@]1(N)N1NN1 | 79 ± 3 | 265 ± 3 |
| CN/C=C/C(=N)N1NN1 | -14 ± 3 | 268 ± 3 |

Start: NCN1C[C@@H](ON)[C@@H]1S

| product | reaction energy (kJ/mol) | barrier (kJ/mol) |
|---|---|---|
| NC[NH+]1CC(ON)C1[S-] | 42 ± 3 | 119 ± 3 |